Ring opening, calculated barrier (gas phase, no zero-point energy; closed-shell steps only; machine-learned potential)

barrier in kcal/mol
C[C@@]1(N=O)S[C@H]1Br>>CC(=[N+]=O)C([S-])Br  25.2 ± 2.1
CN[C@@]1(C)NN[Si@@H](C)O1>>CN/C(C)=[NH+]\N[SiH](C)[O-]  17.4 ± 0.6
O=C1C=C2CCC12>>O=C=CC1=CCC1  15.7 ± 0.3
CCC1(F)NO1>>CC/C(F)=[NH+]\[O-]  45.4 ± 0.4
NC1C=C[C]O1>>N/C=C\C=C=O  16.1 ± 0.4
C/N=C1\OCCS1>>CN=C=[O+]CC[S-]  83.0 ± 2.1